Calculated relative energies of isomers, kJ/mol (gas phase, no zero-point energy; best shapes found)

isomer,energy
C[C@@H]1C[C@](C)(O)OO1,0
CC(=O)CC(C)OO,35 ± 1
C=C(O)CC(C)OO,83 ± 1

isomer,energy
NCC(=O)N1CC1,0
N/C=C(\O)N1CC1,68 ± 2
[NH3+]/C=C(\[O-])N1CC1,132 ± 2
N/C=C(\[O-])[NH+]1CC1,162 ± 2

isomer,energy
CCC[C@@]1(N)C[C@@H](C)C[C@@H]1C,0
CCCC(=N)CC(C)CCC,41 ± 3
CCCC(=N)C(C)CC(C)C,41 ± 3
CCC/C(N)=C/C(C)CCC,53 ± 3
C=CCC(N)(CCC)C(C)C,82 ± 3

isomer,energy
C=C=NCC(C)C(C)=O,0
C=C(C)C(C)(O)C=C=N,41 ± 3
C#CNCC(C)C(C)=O,59 ± 3
C[C@@H]1CN=C=C[C@]1(C)O,108 ± 3

isomer,energy
CC1ONNC1=O,0
CC1ONN=C1O,24 ± 2
C=CC(=O)NNO,26 ± 2
CC1=C(O)NNO1,92 ± 2
CC([O-])C(=O)[NH+]=N,136 ± 2
C/C=C(\[O-])N[NH+]=O,199 ± 9
C/C=C(/[O-])N[NH+]=O,207 ± 9

isomer,energy
Cl[C@@H]1N[C@H]2OC=C[C@@H]12,0
O=C/C=C1\CNC1Cl,31 ± 2
O=CC(Cl)C1=CNC1,66 ± 2
O/C=C\[C@@]12CN1[C@H]2Cl,113 ± 2
OC=C=C1CNC1Cl,129 ± 2

isomer,energy
C[C@@H]1NO[C@H](N=O)N1,0
C/C=N\OC(N)N=O,10 ± 2
C/C=N/C(N=O)ON,54 ± 2
CC(N[O-])/[NH+]=C\N=O,80 ± 2

isomer,energy
CCC1=[NH+]CC[BH2-]1,0
CCC1BCCN1,5 ± 2
BC1(CC)CCN1,123 ± 2

isomer,energy
CC/C=C(\CO)C(C)O,0
CCC[C@@]1([C@@H](C)O)CO1,28 ± 2
CCC[C@@]1(CO)O[C@H]1C,29 ± 2
CCC[C@@]1(CO)O[C@@H]1C,33 ± 2

isomer,energy
[S-]/C=C/C=C1/OCC=[O+]1,0
S/C=C1/C=C2OCC1O2,92 ± 9
S=C[C@@H]1C=C2OC[C@H]1O2,113 ± 9